Isomers by computed energy, kJ/mol (electronic energies, gas phase; best shapes found; ±2 kJ/mol)

isomer,energy
C[C@H]1CS[C@H](C=N)C1,0
C=C1CS[C@@H](C)[C@H]1N,23
C[C@@]12CS[C@@H](C1)[C@H]2N,57
CC1(CS)CC=C1N,95
C=C1CSC([CH-][NH3+])C1,278

isomer,energy
C=C1CCNCC1Cl,0
C=C1[C@H](C)NC[C@@H]1Cl,14
C[C@@]12C[C@@H]1NC[C@@H]2Cl,39
C/C=C(/C)C(Cl)C=N,41
C=NC(C)/C(C)=C/Cl,66
C=NC(C)/C(C)=C\Cl,68
C[C@@H]1N2C[C@H](Cl)[C@@]12C,126
C[C@@H]1N2C[C@H](Cl)[C@]12C,128
C=C1[C-](Cl)C[NH2+]C1C,240